Calculated relative energies of isomers, kcal/mol (electronic energies, gas phase; best shapes found; ±0.6 kcal/mol)

isomer,energy
NS[C@H]1CC[C@H](O)C1=O,0.0
CCC(SN)C(=O)C=O,11.8
C=CC(SN)C(=O)CO,19.9
NS[C@H]1CC[C@@H]2O[C@@]21O,20.5